Lowest calculated barriers found (gas phase, electronic energies; products apart; closed-shell steps only; from a machine-learned potential, ±3 kJ/mol)

From CC/C(=C\C(C)O)C(C)=N
→ CC#N.CC/C=C\C(C)O: reaction energy +41 kJ/mol; activation energy 426 kJ/mol


From CC(=O)/[NH+]=C\N[B-](F)(F)F
→ CC(=O)NC(F)NB(F)F: reaction energy +85 kJ/mol; activation energy 180 kJ/mol  ([1,3] shift of a group)
→ CC(=O)N/C=N/B(F)F.F: reaction energy +200 kJ/mol; activation energy 207 kJ/mol  (loss of hydrogen fluoride)


From CC=C=C[C@@H](C)[C@](C)(Cl)NO
→ CC=C=C/C(C)=C(/C)NO.Cl: reaction energy +72 kJ/mol; activation energy 122 kJ/mol  (loss of hydrogen chloride)
→ C/C=C/[C@H]1ON[C@@](C)(Cl)[C@@H]1C: reaction energy -94 kJ/mol; activation energy 245 kJ/mol
→ C/C=C1/C[C@@H](C)[C@](C)(Cl)NO1: reaction energy -110 kJ/mol; activation energy 266 kJ/mol
→ C=C(Cl)C(C)C=C=CC.NO: reaction energy +105 kJ/mol; activation energy 318 kJ/mol
→ C/C(Cl)=N\O.CC=C=CCC: reaction energy +60 kJ/mol; activation energy 425 kJ/mol
→ C[C@H]1C=C[C@H]([C@](C)(Cl)NO)C1: reaction energy -119 kJ/mol; activation energy 455 kJ/mol


From CC(=N)NC(C)(F)F
→ CC(=N)/N=C(/C)F.F: reaction energy +72 kJ/mol; activation energy 215 kJ/mol  (loss of hydrogen fluoride)
→ CC(=N)/N=C(\C)F.F: reaction energy +75 kJ/mol; activation energy 217 kJ/mol  (loss of hydrogen fluoride)
→ C=C(F)NC(C)=N.F: reaction energy +102 kJ/mol; activation energy 239 kJ/mol  (loss of hydrogen fluoride)
→ CC#N.CC(N)(F)F: reaction energy +27 kJ/mol; activation energy 276 kJ/mol
→ C=C(F)F.CC(=N)N: reaction energy +134 kJ/mol; activation energy 296 kJ/mol
→ C.CC(F)(F)N=C=N: reaction energy +89 kJ/mol; activation energy 402 kJ/mol  (loss of methane)
→ C.CC(=N)N=C(F)F: reaction energy +117 kJ/mol; activation energy 455 kJ/mol  (loss of methane)